Calculated reaction energies (gas phase, electronic energies; products apart; closed-shell steps only; from a machine-learned potential, ±2 kJ/mol)

reaction, reaction energy (kJ/mol)
C=C(C)O/C=C/[SiH2]N>>C=C=C.N[SiH2]CC=O,102